Cycloaddition, calculated (gas phase, no zero-point energy; relative to separate molecules; machine-learned potential)

reaction energy, barrier in kcal/mol
- C=[N+]=[N-].O=Cc1ccc(C(F)(F)F)cc1 → O=CC1=C[C@H]2N=NC[C@@]2(C(F)(F)F)C=C1: -6.6 ± 1.1, 21.8 ± 1.1
- N#Cc1ccc(C=O)cc1.O=[O+][O-] → N#C[C@]12C=CC(C=O)=C[C@H]1OOO2: -15.8 ± 0.9, 18.2 ± 0.9
- N#Cc1ccc(C=O)cc1.O=[O+][O-] → N#CC1=C[C@H]2OOO[C@@]2(C=O)C=C1: -16.6 ± 0.9, 15.4 ± 0.9
- C=[N+](C)[O-].c1ccc(-c2ccco2)cc1 → CN1C[C@]2(c3ccco3)C=CC=C[C@@H]2O1: 7.0 ± 1.1, 30.5 ± 1.1
- C#[N+][O-].O=Cc1ccc(C(F)(F)F)cc1 → O=CC1=C[C@H]2C=NO[C@@]2(C(F)(F)F)C=C1: -13.1 ± 1.1, 22.1 ± 1.1
- O=COc1ccccc1.O=[O+][O-] → O=COC1=C[C@H]2OOO[C@H]2C=C1: -21.6 ± 0.7, 13.2 ± 0.5
- C#[N+][O-].O=Cc1ccc(Cl)cc1 → O=CC1=CC=C(Cl)[C@H]2C=NO[C@@H]12: -13.6 ± 0.8, 20.2 ± 0.8
- N#Cc1ccc(-c2ccco2)cc1.O=[O+][O-] → N#C[C@]12C=CC(c3ccco3)=C[C@H]1OOO2: -16.0 ± 1.2, 16.7 ± 1.1
- C=[O+][O-].COc1ccc(-c2ccco2)cc1 → COC1=C[C@H]2OOC[C@@]2(c2ccco2)C=C1: -31.9 ± 0.7, 6.9 ± 0.6
- N#Cc1ccc(-c2ccco2)cc1.O=[O+][O-] → N#CC1=CC=C(c2ccco2)[C@H]2OOO[C@@H]12: -22.9 ± 1.1, 14.3 ± 1.1
- C=[N+](C)[O-].O=Cc1ccc(Cl)cc1 → CN1C[C@H]2C=C(C=O)C=C[C@@]2(Cl)O1: -1.0 ± 1.0, 25.3 ± 0.9
- O=[O+][O-].c1ccc(Oc2ccco2)cc1 → C1=C[C@H]2OOO[C@@]2(Oc2ccco2)C=C1: -27.9 ± 0.7, 12.0 ± 0.6